Isomers, calculated energies in kJ/mol (electronic energies, gas phase; best shapes found; from a machine-learned potential, ±3 kJ/mol)

CC/C(Br)=N/C=C/F < [C-]#[N+]C(Br)(CC)CF < CC[C@]1(Br)N=C[C@H]1F
0, 33, 55

---

N=C1C=C[S+]2[BH-]3C1C32 < C#C/C(N)=C\BC=S < NC1=C=CS[C@H]2B[C@@H]12
0, 76, 170

---

C=C=N[Si]1(C)N=CPO1 < C=C=NC[SiH]1N=CPO1 < C1=N[SiH]2COP(C=N2)C1 < C=C=N[SiH]1COP2CN12 < C=C=N[SiH]1COPC=N1 < C#CN[SiH]1COPC=N1
0, 164, 167, 197, 229, 297

---

CC(=O)C(O)CC(C)(C)F < C/C(O)=C(\O)CC(C)(C)F < C=C(O)C(O)CC(C)(C)F < CC(C)(F)C[C@H]1O[C@@]1(C)O
0, 41, 53, 77

---

CC1CCc2nc(=O)scc21 < CC1CCC(N=C=O)=C1C=S < CC1=C(C=S)C(N=C=O)CC1 < C[C@H]1CCC2=NC(=O)[C@@H]3S[C@@]213 < CC1CC/C(=N/C=O)C1=C=S < O=C/N=C1/CC[C@H]2C[C@@]12C=S < C=CC(C)C(=C=NC=O)C=S
0, 46, 56, 70, 132, 162, 249

---

N#C[C@H]1C=C[C@@H](N)O1 < N#CC(O)/C=C\C=N < C=CC(C#N)OC=N < N#C[C@H]1C[C@H]2N[C@H]2O1 < N#CC([O-])/C=C\C=[NH2+]
0, 37, 44, 67, 190

---

C=C1S/C1=C/C(=O)N/C=C/C < C=C=C1SC1C(=O)N/C=C/C < C=C=C1SC1C(=O)/N=C/CC
0, 39, 78

---

CC[Si@]1(O)CCCC[C@@H]1C < C=CC[Si](O)(CC)C(C)C < CC[Si](O)(C(C)C)C1CC1
0, 70, 99

---

O=C(F)/C(F)=C\CBr < C=CC(F)(Br)C(=O)F < FC1=CCOC1(F)Br < C=CC1(Br)OC1(F)F
0, 17, 53, 117

---

NN1CNCOCC1=O < C=C(O)N(N)CNC=O < C=NCN(N)C(=O)CO < C=NCOCC(=O)NN < C=NCOC/C(O)=N/N < NN1CNCOC=C1O < NN1CN2COCC12O < [NH3+]N1[CH-]NCOCC1=O
0, 4, 31, 55, 86, 101, 127, 284